Calculated reactions, lowest barriers found (gas phase, no zero-point energy; reactants and products apart)

reaction, reaction energy, barrier (kJ/mol)
C=C=N/C(OCN)=C(/C)OC>>C=C=NC(=O)C(C)OC.C=N,+12 ± 3,145 ± 3
C=C=N/C(OCN)=C(/C)OC>>C=C=NC(=C=C)OCN.CO,+137 ± 3,361 ± 3
O/N=c1\ccnns1>>N#N.O/N=C1\C=CS1,-134 ± 2,167 ± 9
O/N=c1\ccnns1>>[O-]/N=C1\CC=NN=[S+]1,+122 ± 2,235 ± 3
O/N=c1\ccnns1>>O=NC1C=CN=NS1,+95 ± 2,340 ± 2
O=C(F)OC(F)(F)[SiH3]>>O=C(F)O[SiH2]C(F)F,-128 ± 2,142 ± 2
O=C(F)OC(F)(F)[SiH3]>>O=C(F)F.O=C(F)[SiH3],+19 ± 2,222 ± 2
O=C(F)OC(F)(F)[SiH3]>>FC1O[SiH2]C(F)(F)O1,-102 ± 2,228 ± 2
CC#CC1=NC(C)N1CC>>CC#CC(/N=C/C)=N\CC,-37 ± 3,100 ± 3
CC#CC1=NC(C)N1CC>>CC=C=C=NC(C)/N=C/C,+12 ± 3,230 ± 3
CC#CC1=NC(C)N1CC>>C/C=N/CC.CC#CC#N,-9 ± 3,231 ± 9
CC#CC1=NC(C)N1CC>>C=C=C=C1[N-]C(C)[NH+]1CC,+185 ± 3,274 ± 3
C/C=C1\N=CCN1O>>CC(O)C1=NCC=N1,-190 ± 2,168 ± 2
C/C=C1\N=CCN1O>>CC=C1N=CC=N1.O,-149 ± 3,197 ± 3
C/C=C1\N=CCN1O>>C/C=C1\[N-]CC=[N+]1O,+155 ± 2,236 ± 2
C/C=C1\N=CCN1O>>CCc1nccn1O,-82 ± 2,273 ± 2
C/C=C1\N=CCN1O>>C=CC1=NCCN1O,-10 ± 2,360 ± 2
C/C=C1\N=CCN1O>>C/C=N\C(=C/C)N=O,+60 ± 2,444 ± 2
COC=C=C=O.NC([SiH3])CO>>CO/C=C/C(=O)OCC(N)[SiH3],-190 ± 3,149 ± 3